Computed activation energies (gas phase, no zero-point energy; closed-shell steps only; machine-learned potential)

product, barrier (kJ/mol)

Start: COC(O)C(=O)CC(C)C
CC(C)CC(=O)C=O.CO	217 ± 2

* * *

Start: O=C(Cc1ccncc1)C(O)CCO
C=CC(O)C(=O)Cc1ccncc1.O	298 ± 4
CCO.O=CC(=O)Cc1ccncc1	410 ± 4
O=CCCO.O=CCc1ccncc1	416 ± 4
C=O.CC(O)C(=O)Cc1ccncc1	418 ± 4

* * *

Start: N#CCCC(=O)C(O)CO
C=O.N#CCC/C(O)=C/O	178 ± 3
N#CCC[C@]1(O)O[C@H]1CO	234 ± 3
N#CCC[C@]1(O)OC[C@@H]1O	247 ± 3
N#CC/C=C(\O)C(O)CO	320 ± 3
C=O.N#CCCC(=O)CO	403 ± 3
N#CCCC=O.O=CCO	427 ± 3
CO.N#CCCC(=O)C=O	450 ± 3

* * *

Start: CC(=O)C(O)C(=O)CCCl
C[C@]1(O)O[C@H]1C(=O)CCCl	227 ± 3
C[C@]1(O)O/C(=C\CCl)[C@H]1O	245 ± 3
C/C(O)=C(\O)C(=O)CCCl	250 ± 3
C=CC(=O)C(O)C(C)=O.Cl	252 ± 3
C=C1O[C@](O)(CCCl)[C@@H]1O	253 ± 3
CC(=O)/C(O)=C(\O)CCCl	287 ± 3
CC(=O)C(O)/C(O)=C/CCl	308 ± 3
CC=O.O=CC(=O)CCCl	443 ± 3

* * *

Start: COC(=O)CC(=O)C(O)C(=O)OC
COC(=O)C[C@]1(O)COC(=O)[C@@H]1O	357 ± 2
C=O.COC(=O)C(O)C(=O)C[C]O	460 ± 2

* * *

Start: CCC(=O)CO
CCC(O)C=O	194 ± 1
C/C=C(/O)CO	299 ± 1
CC/C(O)=C\O	300 ± 1
C/C=C(\O)CO	314 ± 1
C=O.CCC=O	448 ± 1

* * *

Start: C=CCC(=O)C(O)C#N
N#CC1OCCCC1=O	296 ± 3
N#C[C@H](O)[C@H]1C=CCO1	296 ± 9
C=C/C=C(/O)C(O)C#N	302 ± 3
C=CCC(=O)C=O.[C-]#[NH+]	306 ± 3
C/C=C\C(=O)C(O)C#N	312 ± 9
N=C1CC=CC(=O)C1O	328 ± 9
C=CC=C=O.N=C=CO	337 ± 3
C=CCC=O.N#CC=O	442 ± 3

* * *

Start: O=C(CBr)C(O)c1ccncc1
CBr.O=Cc1ccncc1.[C-]#[O+]	301 ± 4
O=CCBr.O=Cc1ccncc1	417 ± 4